Isomers, calculated energies in kcal/mol (gas phase, electronic energies; best shapes found; ±0.6 kcal/mol)

Cc1cnc(=O)oc1  0.0
C/C(C=O)=C/N=C=O  3.7
Cc1[c-][nH+]c(=O)oc1  32.0